Computed reactions and their energies (gas phase, electronic energies; reactants and products apart; closed-shell steps only; machine-learned potential)

# CCCCC(=O)OP

| product | reaction energy (kJ/mol) |
|---|---|
| CCCCC1(O)OP1 | 107 ± 2 |
| C=C(O)OP.C=CC | 209 ± 2 |
| CCCC=C=O.OP | 159 ± 2 |
| CCC/C=C(/O)OP | 111 ± 2 |
| O=C1CCCC1.OP | 68 ± 2 |
| OC1(OP)CCCC1 | 37 ± 2 |
| CCCC.O=[C-][O+]=P | 311 ± 9 |

# C[C@@](N)(O)[C@H](O)F

| product | reaction energy (kJ/mol) |
|---|---|
| CC(=O)C(O)F.N | 54 ± 2 |
| CC(N)(O)C=O.F | 58 ± 2 |
| CC(=N)C(O)F.O | 62 ± 2 |

# C/C=C(\SC)C(=O)/C(C)=C/C

| product | reaction energy (kJ/mol) |
|---|---|
| C.C=CC(=S)C(=O)/C(C)=C/C | 72 ± 3 |

# CC(C)=C=N[C@@H]1C[C@@H]1O

| product | reaction energy (kJ/mol) |
|---|---|
| CC(C)=C/N=C/CC=O | -124 ± 3 |

# N#CC1(F)CS1.N=C/C=N/CS

| product | reaction energy (kJ/mol) |
|---|---|
| N=C[C@@H](/N=C\S)C(=N)[C@]1(F)CS1 | -64 ± 4 |
| N=C[C@@H](/N=C/S)C(=N)[C@]1(F)CS1 | -69 ± 4 |
| N=C[C@@H](/N=C/S)/N=C/[C@]1(F)CS1 | -42 ± 4 |
| N=C=CN(CS)C(=N)C1(F)CS1 | -21 ± 4 |
| N#CC(F)(CS)/N=C\C=N\CS | -85 ± 4 |

# CC1=CC1S.O=C1NCOS1

| product | reaction energy (kJ/mol) |
|---|---|
| C[C@@]1(OC2=NCOS2)C[C@H]1S | -118 ± 3 |
| C[C@@H]1[C@H](S)[C@H]1OC1=NCOS1 | -106 ± 3 |
| CC1=C(S)[C@@H]1[C@]1(O)NCOS1 | -24 ± 3 |
| CC1=CC1SC(=O)SOCN | -48 ± 3 |
| C=NC(=O)SO.CC1=CC1S | 46 ± 3 |